Calculated reactions, lowest barriers found (electronic energies, gas phase; reactants and products apart)

Reactions of CBN1CC1.S=C1NCCS1

| product | barrier (kcal/mol) | reaction energy (kcal/mol) | kind |
|---|---|---|---|
| CB(SC1NCCS1)N1CC1 | 24.1 ± 0.8 | -22.4 ± 0.8 | addition |
| CC1(SBN2CC2)NCCS1 | 47.8 ± 0.8 | -15.1 ± 0.8 |  |

---

Reactions of CCC1COC(Br)=C1F

| product | barrier (kcal/mol) | reaction energy (kcal/mol) | kind |
|---|---|---|---|
| CC[C@H]1C[C@@]1(F)C(=O)Br | 47.0 ± 2.1 | -9.6 ± 0.6 | [1,3] shift of a group |
| CCC1=C(F)[C-](Br)[OH+]C1 | 81.8 ± 0.6 | 64.7 ± 0.6 | hydrogen shift |
| CCC1=C=C(Br)OC1.F | 106.4 ± 2.1 | 50.2 ± 0.6 | loss of hydrogen fluoride |

---

Reactions of C=NOCO.CON=C=CCl

| product | barrier (kcal/mol) | reaction energy (kcal/mol) | kind |
|---|---|---|---|
| CON(C#CCl)CNOCO | 39.4 ± 0.8 | 8.7 ± 0.8 | addition |

---

Reactions of NC(O)OC(=O)F

| product | barrier (kcal/mol) | reaction energy (kcal/mol) | kind |
|---|---|---|---|
| NC=O.O=C(O)F | 5.2 ± 0.5 | 0.2 ± 0.5 |  |
| N=CO.O=C(O)F | 15.8 ± 0.5 | 11.0 ± 0.5 |  |
| N.O=COC(=O)F | 43.0 ± 0.5 | 15.3 ± 0.5 | loss of ammonia |

---

Reactions of C=C1C[C@H](N)[C@@H](O)S1

| product | barrier (kcal/mol) | reaction energy (kcal/mol) | kind |
|---|---|---|---|
| CC(=S)CC(N)C=O | 43.0 ± 0.6 | 7.9 ± 0.6 |  |
| C=C(S)CC(N)C=O | 48.4 ± 0.6 | 12.2 ± 0.6 |  |
| C=C(C)SC(O)C=N | 104.9 ± 0.6 | 20.7 ± 0.6 |  |

---

Reactions of C[C@H]1CBC[C@@H]1O

| product | barrier (kcal/mol) | reaction energy (kcal/mol) | kind |
|---|---|---|---|
| C=CC(C)CBO | 24.3 ± 0.5 | -24.9 ± 0.5 |  |
| BCC(C)C(=C)O | 33.4 ± 0.5 | 21.5 ± 0.5 |  |
| BCC(O)C(=C)C | 37.8 ± 0.5 | 25.4 ± 0.5 |  |
| C[C@H]1CBO[C@H]1C | 57.7 ± 0.5 | -36.4 ± 0.5 |  |
| B=C[C@H](C)[C@H](C)O | 59.0 ± 0.5 | 41.2 ± 0.5 |  |
| CC1=CCBC1.O | 70.4 ± 0.5 | 9.9 ± 0.5 | loss of water |
| CBCC(C)C=O | 75.1 ± 2.1 | 5.0 ± 0.5 |  |
| CCCBCC=O | 85.9 ± 0.5 | 6.5 ± 0.5 |  |

---

Reactions of CC1C(=S)C1=C=O

| product | barrier (kcal/mol) | reaction energy (kcal/mol) | kind |
|---|---|---|---|
| CC1SC1=C=C=O | 26.8 ± 0.6 | -3.2 ± 0.5 | [1,3] shift of a group |
| CC=C=C=S.[C-]#[O+] | 32.6 ± 0.5 | -5.0 ± 0.5 | loss of carbon monoxide |
| CC1C2=C1C(=O)S2 | 45.0 ± 0.6 | 39.1 ± 0.6 | ring closure (ring of 4) |
| C=CC(=S)C#CO | 53.2 ± 0.6 | 9.0 ± 0.6 |  |
| CC(=C=C=O)C=S | 53.9 ± 0.5 | -4.6 ± 0.5 |  |
| CC(=C=S)C=C=O | 55.6 ± 0.5 | -15.0 ± 0.5 |  |
| CC(=S)C=C=C=O | 58.6 ± 0.5 | -5.2 ± 0.5 |  |

---

Reactions of C/C(OP)=C(\N)CO

| product | barrier (kcal/mol) | reaction energy (kcal/mol) | kind |
|---|---|---|---|
| C/C(=[O+]/[PH-])C(N)CO | 43.7 ± 0.6 | 30.4 ± 0.6 | [1,4] hydrogen shift |
| CC(=O)C(N)(P)CO | 46.7 ± 0.8 | -7.8 ± 0.6 | [1,3] shift of a group |
| C[C@H](OP)[C@@]1(N)CO1 | 54.0 ± 0.6 | 7.4 ± 0.6 |  |
| C=C(N)C(C)(O)OP | 68.0 ± 0.6 | -8.9 ± 0.6 | [1,3] shift of a group |
| C=C=C(N)CO.OP | 77.5 ± 0.6 | 29.2 ± 0.6 |  |
| C=C(N)C(=C)OP.O | 79.6 ± 0.6 | 6.8 ± 0.6 | loss of water |